Computed reactions and barriers (electronic energies, gas phase; products apart; machine-learned potential, ±0.5 kcal/mol)

C/[N:2]=C(\[SiH3])[CH2:1][S:3][CH3:4]>>C[NH:2]C([SiH3])=[CH2:1].[S:3]=[CH2:4]
broken C1–S3, C4–H5; formed N2–H5
reaction energy 28.0 kcal/mol; barrier 38.1 kcal/mol

C/N=C(/CS[CH3:1])[SiH3:2]>>C/N=C1/CS[CH2:1][SiH2:2]1.[H:3][H:4]
broken C1–H3, Si2–H4; formed C1–Si2, H3–H4
reaction energy 12.3 kcal/mol; barrier 84.6 kcal/mol